Lowest calculated barriers found (gas phase, electronic energies; reactants and products apart; machine-learned potential)

reactant: CC#CCF.P
product: C/C(P)=C\CF
barrier: 2.11 ± 0.02 eV
reaction energy: -1.56 ± 0.02 eV

reactant: CC#CCF.P
product: C/C=C(/P)CF
barrier: 2.26 ± 0.02 eV
reaction energy: -1.58 ± 0.02 eV

reactant: CC#CCF.P
product: CC#CCP.F
barrier: 2.93 ± 0.09 eV
reaction energy: -0.69 ± 0.02 eV